Computed barriers and reaction energies (electronic energies, gas phase; products apart; closed-shell steps only)

C=[C:1](/C=[CH:2]/c1ccc(C(F)(F)F)cc1)[C:3](=O)[OH:4] → C=[C:1]=C[CH2:2]c1ccc(C(F)(F)F)cc1.O=[C:3]=[O:4] (loss of carbon dioxide): broken C1-C3, O4-H5; formed C2-H5; activation energy 60.2 ± 1.2 kcal/mol, energy change 12.5 ± 1.2 kcal/mol

C=C(/C=[CH:1]/CO)c1c[cH:3]nc[cH:2]1 → C=C1C=[C:1](CO)[CH:3]2C=C1[CH2:2]C=N2 (rearrangement): broken C1-H4; formed C1-C3, C2-H4; activation energy 105.0 ± 2.2 kcal/mol, energy change 62.9 ± 0.8 kcal/mol

C/[CH:2]=C/C(CCl)=[CH2:1] → C[CH:2]1C=C(CCl)[CH2:1]1 (ring closure (ring of 4)): formed C1-C2; activation energy 44.9 ± 0.5 kcal/mol, energy change 10.1 ± 0.5 kcal/mol

ClCC(/C=C/[CH3:2])=[CH2:1] → ClC/C(=C\C=[CH2:2])[CH3:1] ([1,5] hydrogen shift): broken C2-H3; formed C1-H3; activation energy 88.0 ± 0.5 kcal/mol, energy change 0.0 ± 0.5 kcal/mol

COC/[CH:2]=C\C(S)=[CH2:1] → COC[CH:2]1C=C(S)[CH2:1]1 (ring closure (ring of 4)): formed C1-C2; activation energy 42.2 ± 0.6 kcal/mol, energy change 4.6 ± 0.6 kcal/mol

C=C(/C=[CH:1]\[Cl:4])[C:2](C)=[O:3] → C=C1C=[CH:1][O:3][C:2]1(C)[Cl:4] (rearrangement): broken C1-Cl4; formed C1-O3, C2-Cl4; activation energy 46.2 ± 0.6 kcal/mol, energy change -6.0 ± 0.6 kcal/mol

CC(C(/C=C\Cl)=[CH2:1])=[O:2] → CC1=C(/C=C\Cl)[CH2:1][O:2]1 (ring closure (ring of 4)): formed C1-O2; activation energy 46.9 ± 0.6 kcal/mol, energy change 17.9 ± 0.6 kcal/mol

CC(=O)C(/C=[CH:2]\Cl)=[CH2:1] → CC(=O)C1=C[CH:2](Cl)[CH2:1]1 (ring closure (ring of 4)): formed C1-C2; activation energy 49.0 ± 0.6 kcal/mol, energy change 3.5 ± 0.6 kcal/mol

C=C(/C=C\Cl)C([CH3:1])=[O:2] → C=C(/C=C\Cl)C(=[CH2:1])[OH:2] ([1,3] hydrogen shift): broken C1-H3; formed O2-H3; activation energy 65.7 ± 0.6 kcal/mol, energy change 8.9 ± 0.6 kcal/mol

C=[C:1](/C=[CH:2]\Cl)[C:3](=O)[CH3:4] → C=[C:1]=C[CH2:2]Cl.O=[C:3]=[CH2:4] (loss of ketene): broken C1-C3, C4-H5; formed C2-H5; activation energy 81.0 ± 0.6 kcal/mol, energy change 39.6 ± 0.6 kcal/mol

C=C(c1c[cH:3]c(N)c[cH:4]1)/[CH:1]=[CH:2]/Cl → C=C1C2=C[C@@H:3]3C(N)=C[C@H:4]2[C@H:1]1[C@H:2]3Cl (rearrangement): formed C1-C4, C2-C3; activation energy 85.2 ± 0.9 kcal/mol, energy change 68.4 ± 0.8 kcal/mol